Calculated relative energies of isomers, kcal/mol (electronic energies, gas phase; best shapes found)

C/N=C1\[C@@H](C)CC(=O)[C@@H]1C < C=C/C(=N\C)C(C)C(C)=O < C=C/C(=N\C)C(C)C(=C)O < C=C[C@@]1(NC)CC(=O)[C@@H]1C < C/N=C1/[C@@H](C)[C@]2(O)CC[C@H]12
0.0, 16.9 ± 0.7, 26.0 ± 0.7, 28.9 ± 0.7, 37.1 ± 0.7

---

CSNC(=S)NCC(C)=O < CS/N=C1/NCC(C)(O)S1 < CSNC1=NCC(C)(O)S1 < C=C(O)CNC(=S)NSC < CSNC(=S)N/C=C(\C)O < CSN/C(S)=N\CC(C)=O < CS/N=C(\[S-])[NH2+]CC(C)=O < CS[NH2+]/C([S-])=N/CC(C)=O
0.0, 6.1 ± 0.7, 6.6 ± 0.7, 13.4 ± 0.7, 14.5 ± 0.7, 17.5 ± 0.7, 26.4 ± 0.7, 34.5 ± 0.7

---

C=C(F)N(CCl)CCC < [CH2-]/[N+](CCC)=C(\F)CCl < [CH-]=C(F)[NH+](CCl)CCC
0.0, 34.0 ± 0.6, 70.0 ± 0.6

---

C/C=C1/N=C(NCN)S1 < CC#CNC(=S)NCN < CC1[C]NC(=S)NCN1 < CC=C=[NH+]/C([S-])=N/CN
0.0, 8.1 ± 0.7, 25.6 ± 0.7, 37.4 ± 0.7

---

CC1=[NH+][BH-](F)C1C < C[C@@H]1BN[C@]1(C)F < B=NC(C)(F)CC < BNC(C)(F)C=C
0.0, 18.9 ± 0.5, 21.9 ± 0.5, 25.6 ± 0.5

---

C=C1S[C@@H](C)[C@H]([C@H](C)Cl)C1=C < C=C[C@@H](C(=C)C(C)=S)[C@H](C)Cl < CC(=S)[C@@]12CC[C@@H]1[C@@H]2[C@H](C)Cl ≈ C=C[C@@H](C(=C)C(=C)S)[C@H](C)Cl
0.0, 18.6 ± 0.8, 26.5 ± 0.8, 26.5 ± 0.8

---

[O-]NC(CCl)=[N+]=P < [O-]/N=C(/CCl)[NH+]=P < O=NC1(CCl)NP1 < ON1P2NC12CCl < [O-]NC1(CCl)[NH+]=P1
0.0, 3.1 ± 0.5, 4.7 ± 0.5, 7.2 ± 0.5, 18.5 ± 2.1

---

C=CNC(=S)NC(F)(F)F < C/C=N/C(=S)NC(F)(F)F < C=CN/C(S)=N\C(F)(F)F < C=C/N=C(/S)NC(F)(F)F < C/C=[NH+]\C([S-])=N\C(F)(F)F < C=C[NH2+]/C([S-])=N/C(F)(F)F < FC(F)(F)N[C@@]12N[C@@H]1CS2
0.0, 2.2 ± 0.7, 9.1 ± 0.7, 16.5 ± 0.7, 20.4 ± 0.7, 29.1 ± 0.7, 33.9 ± 0.7

---

FC(F)NC(=S)NCCl < FC(F)/N=C(/S)NCCl < FC(F)N/C(S)=N\CCl < FC(F)/N=C(\[S-])[NH2+]CCl < FC(F)[NH2+]/C([S-])=N/CCl
0.0, 12.6 ± 0.6, 14.2 ± 0.6, 26.7 ± 0.6, 33.0 ± 0.6

---

NC(=O)C1CS[BH2-][SH+]1 < NC(=O)C1(CS)[BH2-][SH+]1 < N=C(O)C1(CS)[BH2-][SH+]1
0.0, 12.2 ± 0.6, 28.5 ± 0.6